[1,2] hydrogen shift, calculated reaction energy (gas phase, electronic energies; closed-shell steps only; from a machine-learned potential)

(reaction energy; kcal/mol)
C=C1C=NNC=C1O>>C=C1[C]NNC=C1O  +46.0 ± 0.6
CC(C)[CH+]C1CC1>>C[C+](C)CC1CC1  +4.5 ± 0.3
CNC=C=C(C)C#N>>CN[C]/C=C(/C)C#N  +12.5 ± 0.6
C=C=C(C)C(S)N=S>>C=C=C(C)/C(S)=[NH+]\[S-]  -14.1 ± 2.1
[CH+](C1CC1)C1CO1>>C1[O+]=C1CC1CC1  +4.0 ± 0.3
NC1=CCN[C]1>>NC1=CCN=C1  -30.9 ± 0.4